Isomers, calculated energies in eV (electronic energies, gas phase; best shapes found; machine-learned potential, ±0.02 eV)

O=C(Cl)C(Cl)=C=CO  0.00
O=C=C=C(Cl)C(O)Cl  0.07
O=C(Cl)C#CC(O)Cl  0.11
O=CC(Cl)=C=C(O)Cl  0.36
OC(Cl)=C=C=C(O)Cl  1.08

---

CC/C(=C/C(N)=S)NC  0.00
CC/C(CC(=N)S)=N/C  0.84
CCC(/C=C(/N)S)=N/C  1.01
CCC(/C=C(/[NH3+])[S-])=N/C  1.82